Isomers by computed energy, kcal/mol (electronic energies, gas phase; best shapes found; machine-learned potential, ±0.5 kcal/mol)

COCC(=C=O)CNSC < C=C=C(OC)OCNSC < COCC#COCNSC
0.0, 24.2, 33.0

---

C=CC(=C)C(C)=N < CC(=N)C1=C(C)C1 < C=C1C/C1=C(\C)N < C=C(N)C1=C(C)C1 < CC1=CC/1=C(/C)N
0.0, 26.7, 27.2, 29.3, 40.8